Easiest reactions found, calculated (electronic energies, gas phase; products apart; closed-shell steps only; from a machine-learned potential)

reaction, reaction energy, barrier (kcal/mol)
C=CCCC(=O)O -> CC1CCC(=O)O1 | -11.0 ± 0.3 | 56.7 ± 0.3
C=CCCC(=O)O -> C=CCOC(=C)O | 35.2 ± 0.3 | 58.3 ± 0.3
C=CCCC(=O)O -> O=C1CCCCO1 | -4.6 ± 0.3 | 65.6 ± 0.3
C=CCCC(=O)O -> O[C@@]12CC[C@@H](C1)O2 | 26.0 ± 0.3 | 68.9 ± 0.3
C=CCCC(=O)O -> C=C.C=CC(=O)O | 25.9 ± 0.3 | 71.5 ± 0.3
C=CCCC(=O)O -> OC1(O)CC=CC1 | 8.1 ± 0.3 | 72.5 ± 0.3
C=CCCC(=O)O -> C=CCC=C(O)O | 24.8 ± 0.3 | 75.0 ± 0.3
C=CCCC(=O)O -> CC1CC=C(O)O1 | 14.0 ± 0.3 | 76.3 ± 0.3
C=CCCC(=O)O -> O[C@@]12CC[C@@H]1CO2 | 39.3 ± 0.3 | 76.5 ± 0.3
C=CCCC(=O)O -> C=CCC.O=C=O | -4.6 ± 0.3 | 76.5 ± 0.3
C=CCCC(=O)O -> C=CCC=C=O.O | 38.5 ± 0.3 | 79.1 ± 0.3
C=CCCC(=O)O -> OC1(O)C=CCC1 | 8.5 ± 0.3 | 81.8 ± 0.3
O/C=C\CBr -> Br.C=CC=O | 11.7 ± 0.4 | 21.1 ± 0.4
O/C=C\CBr -> C=CC(O)Br | 2.4 ± 0.3 | 41.2 ± 0.4
O/C=C\CBr -> Br.C=C=CO | 36.5 ± 0.4 | 55.0 ± 2.0
O/C=C\CBr -> O=CCCBr | -6.2 ± 0.4 | 63.3 ± 0.3
O/C=C\CBr -> O=C/C=C\Br.[H][H] | 30.4 ± 0.3 | 71.5 ± 0.3
C[Si](C)(C)C/C=C\C1CC1 -> C=C/C=C\CC[Si](C)(C)C | -5.8 ± 0.7 | 59.9 ± 0.7
C[Si](C)(C)C/C=C\C1CC1 -> C=CC/C=C\C[Si](C)(C)C | -4.0 ± 0.7 | 62.2 ± 2.1
C[Si](C)(C)C/C=C\C1CC1 -> CC/C=C/C=C/[Si](C)(C)C | -10.1 ± 0.7 | 63.9 ± 0.7
CC(=O)C/C=C/CF -> C[C@@]1(O)C[C@@H]1/C=C\F | 18.6 ± 0.6 | 59.0 ± 0.6
CC(=O)C/C=C/CF -> C/C(O)=C\C=C\CF | 5.2 ± 0.6 | 63.6 ± 0.6
CC(=O)C/C=C/CF -> C=C1CCC(CF)O1 | 0.1 ± 0.6 | 70.3 ± 2.1
CC(=O)C/C=C/CF -> C=C/C=C/C(C)=O.F | 5.4 ± 0.6 | 70.6 ± 0.6
CC(=O)C/C=C/CF -> C[C@@H]1C=C[C@@H](CF)O1 | 3.5 ± 0.6 | 70.9 ± 2.1
CC(=O)C/C=C/CF -> C=C=O.C=CCCF | 28.1 ± 0.6 | 71.5 ± 0.6
CC(=O)C/C=C/CF -> C=C=CCC(C)=O.F | 22.7 ± 0.6 | 75.9 ± 0.6
O=C(O)CC/C=C\Br -> C=CC(Br)OC(=C)O | 35.9 ± 0.6 | 62.2 ± 0.6
O=C(O)CC/C=C\Br -> O=C1CCC(CBr)O1 | -9.0 ± 0.6 | 62.9 ± 0.6
O=C(O)CC/C=C\Br -> O=C1CCCC(Br)O1 | -5.7 ± 0.6 | 70.5 ± 0.6
O=C(O)CC/C=C\Br -> OC(O)=CC/C=C\Br | 26.6 ± 0.6 | 75.2 ± 0.6
O=C(O)CC/C=C\Br -> CC/C=C\Br.O=C=O | -4.3 ± 0.6 | 79.5 ± 0.6
O=C(O)CC/C=C\Br -> OC1=CCC(CBr)O1 | 15.3 ± 0.6 | 82.5 ± 0.6
C#CCC/C=C/[Si](C)(C)C -> C=C=CC(C=C)[Si](C)(C)C | -0.1 ± 0.7 | 37.4 ± 0.7
C#CCC/C=C/[Si](C)(C)C -> C[Si](C)(C)C1C=C=CCC1 | 6.5 ± 0.7 | 63.3 ± 0.7
C#CCC/C=C/[Si](C)(C)C -> C=C=C.C=C=C[Si](C)(C)C | 31.0 ± 0.7 | 71.2 ± 0.7
C#CCC/C=C/[Si](C)(C)C -> C=C1CCC=C1[Si](C)(C)C | -35.9 ± 0.7 | 74.2 ± 0.7
C#CCC/C=C/[Si](C)(C)C -> C[Si](C)(C)C1C=CCC=C1 | -36.1 ± 0.7 | 76.2 ± 2.1
C#CCC/C=C/[Si](C)(C)C -> C[Si](C)(C)[C@@H]1C=C2C[C@@H]2C1 | 15.8 ± 0.7 | 88.3 ± 0.7
C=CCF -> FC1CC1 | 7.0 ± 0.3 | 73.9 ± 2.0
C=CCF -> C=C=C.F | 22.0 ± 0.3 | 76.1 ± 0.3
C=CCF -> C/C=C/F | -2.5 ± 0.3 | 77.1 ± 0.3
C=CCF -> C=C(C)F | -6.8 ± 0.3 | 102.2 ± 0.3
C=CCF -> C#C.CF | 39.3 ± 0.3 | 106.8 ± 0.3
COC/C=C/c1ccc(Cl)cc1 -> C=CCc1ccc(Cl)cc1.C=O | 12.0 ± 0.8 | 50.1 ± 0.9
C=CCSC -> C=CC.C=S | 26.0 ± 0.4 | 43.5 ± 0.4
C=CCSC -> CSC1CC1 | 6.2 ± 0.3 | 72.6 ± 2.0
C=CCSC -> C/C=C/SC | -2.8 ± 0.3 | 78.6 ± 0.4
C=CCSC -> CCC1CS1 | -5.9 ± 0.4 | 80.0 ± 2.0
C=CCSC -> CC/C=C\S | -2.4 ± 0.3 | 81.1 ± 0.3
O=C(O)C/C=C/[SiH3] -> C=CC[SiH3].O=C=O | -4.4 ± 0.5 | 44.7 ± 0.5
O=C(O)C/C=C/[SiH3] -> OC(O)=C/C=C/[SiH3] | 19.3 ± 0.5 | 71.2 ± 0.5
O=C(O)C/C=C/[SiH3] -> C#C[SiH3].C=C(O)O | 55.2 ± 0.5 | 72.4 ± 0.5
O=C(O)C/C=C/[SiH3] -> O.O=C=C/C=C/[SiH3] | 32.5 ± 0.5 | 74.2 ± 0.5
O=C(O)C/C=C/[SiH3] -> C/C=C/[SiH3].O=C=O | -6.3 ± 0.5 | 74.9 ± 0.5
O=C(O)C/C=C/[SiH3] -> O=C1CCC([SiH3])O1 | -3.0 ± 0.5 | 78.7 ± 0.5
CC(C)C/C=C/[Si](C)(C)C -> C[C@@H]1CC[C@@H]([Si](C)(C)C)C1 | -12.0 ± 0.7 | 105.0 ± 0.7
C=CC/C=C/P(=O)(OC)OC -> C=CCC/C=[P+](/[O-])OC.C=O | 63.3 ± 0.8 | 65.9 ± 0.8
C=CC/C=C/P(=O)(OC)OC -> C#CP(=O)(OC)OC.C=CC | 37.7 ± 0.8 | 66.7 ± 0.8
C=CC/C=C/P(=O)(OC)OC -> COP1(OC)=C[C@@H]2C[C@H]2CO1 | 67.8 ± 0.8 | 77.7 ± 0.8
C=CC/C=C/P(=O)(OC)OC -> C/C=C/C=C/P(=O)(OC)OC | -8.2 ± 0.8 | 77.8 ± 0.8
C=CC/C=C/P(=O)(OC)OC -> COP(=O)(OC)C1=CCCC1 | -20.3 ± 0.8 | 97.6 ± 0.8